Isomers, calculated energies in kcal/mol (gas phase, electronic energies; best shapes found; from a machine-learned potential)

| isomer | energy |
|---|---|
| CC(=O)CC(=S)Br | 0.0 |
| O=C1CC(S)(Br)C1 | 8.6 ± 0.5 |
| C=C(O)CC(=S)Br | 10.6 ± 0.5 |
| C=C(O)/C=C(/S)Br | 16.8 ± 0.5 |
| C=C1CC(S)(Br)O1 | 23.5 ± 0.5 |

---

| isomer | energy |
|---|---|
| O=C(N/N=N/Cl)OSCl | 0.0 |
| N=NN(Cl)C(=O)OSCl | 12.7 ± 0.6 |
| O=C(/N=N/NCl)OSCl | 12.9 ± 0.6 |

---

| isomer | energy |
|---|---|
| Oc1coc(C=S)n1 | 0.0 |
| O=C1COC(=C=S)N1 | 16.4 ± 0.6 |
| OC1=NC(=C=S)OC1 | 22.8 ± 0.6 |
| COC(=C=S)N=C=O | 26.2 ± 0.6 |
| C=C(O)/N=C(\[O-])C#[S+] | 44.1 ± 2.1 |
| O=CC(O)N=C=C=S | 48.7 ± 2.1 |
| OC1(N=C=C=S)CO1 | 65.9 ± 2.1 |

---

| isomer | energy |
|---|---|
| C[C@@H]1[Si@@H](C)[C@H](S)O[C@@]1(F)Br | 0.0 |
| C[C@@H]1[Si@@H](C)[C@@H](S)O[C@@]1(F)Br | 0.7 ± 0.7 |
| C[C@H]([Si@@H](C)C=S)[C@](O)(F)Br | 5.0 ± 0.7 |
| C[C@H](/[Si](C)=C\S)[C@](O)(F)Br | 20.8 ± 0.7 |

---

| isomer | energy |
|---|---|
| CC1=CC2CCNN=C12 | 0.0 |
| C=N/N=C1/C(C)=CC1C | 5.8 ± 0.6 |
| C=CN/N=C1\CC=C1C | 11.8 ± 0.6 |
| C=C[C@H]1C=C(C)[C@@H]1N=N | 17.7 ± 0.6 |
| C=C1[C@H]2[C@@H]3CCNN[C@@]132 | 38.1 ± 0.6 |

---

| isomer | energy |
|---|---|
| O=C1OC[C@H]2C=CC[C@@H]12 | 0.0 |
| O=C1OC[C@H]2CC=C[C@@H]12 | 0.9 ± 0.4 |
| COC(=O)C1=CC=CC1 | 11.2 ± 0.4 |
| COC(=O)C1C=CC=C1 | 17.5 ± 0.4 |
| CO[C@]12O[C@@H]3C=C[C@H]1[C@@H]32 | 77.4 ± 0.4 |

---

| isomer | energy |
|---|---|
| CC1C=NC(N)=C1 | 0.0 |
| NC1=CCC=CN1 | 0.8 ± 0.5 |
| NC1=CCCC=N1 | 0.9 ± 0.5 |
| NC1=NC[C@H]2C[C@@H]12 | 3.5 ± 0.5 |
| N=C1NC[C@H]2C[C@@H]12 | 4.6 ± 0.5 |
| C=C/C=C(/N)N=C | 22.3 ± 0.5 |
| N=C=NCC1CC1 | 23.0 ± 0.5 |

---

| isomer | energy |
|---|---|
| C[C@H]1CC(=O)CC[C@H]1C#N | 0.0 |
| CC1(C)C(=O)CCC1C#N | 1.9 ± 0.7 |
| C[C@]12C[C@@]1(O)CC[C@H]2C#N | 22.4 ± 0.7 |
| CC[C@@H](C#N)[C@@]1(C)CC1=O | 44.6 ± 0.7 |

---

| isomer | energy |
|---|---|
| CC(=O)N[C@]1(C)C[C@@H](C)CO1 | 0.0 |
| C/C(O)=N/[C@@H](C)C[C@@H](C)C=O | 20.6 ± 0.8 |
| CC(=O)N1OC[C@H](C)C[C@@H]1C | 40.3 ± 0.8 |
| C=CCC(C)CO/N=C(\C)O | 63.1 ± 0.8 |

---

| isomer | energy |
|---|---|
| C=C(C)C(=O)OCC | 0.0 |
| C=CCC(=O)OCC | 3.8 ± 0.3 |
| C=C1CC1(O)OCC | 52.0 ± 0.3 |